Computed reactions, easiest found (gas phase, no zero-point energy; relative to separate molecules; closed-shell steps only)

Start: C1=C(c2cccs2)CC1.NO
  ON[C@@H]1CC[C@H]1c1cccs1   activation energy 46.7 ± 0.8 kcal/mol; reaction energy -22.1 ± 0.8 kcal/mol  (addition)
  NO[C@@H]1CC[C@H]1c1cccs1   activation energy 52.3 ± 0.8 kcal/mol; reaction energy -18.0 ± 0.8 kcal/mol  (addition)


Start: C1CC2=C(O1)S2.C1CSS1
  [S-]C1=C([S+]2CCS2)CCO1   activation energy -1.7 ± 0.7 kcal/mol; reaction energy -69.1 ± 0.7 kcal/mol


Start: C#CC1=CCC1.CS
  C=C=C1CCC1SC   activation energy 41.0 ± 0.6 kcal/mol; reaction energy -25.0 ± 0.6 kcal/mol  (addition)


Start: CS(=O)(=O)c1cccnc1CCl
  C=S(=O)(O)c1cccnc1CCl   activation energy 64.7 ± 0.8 kcal/mol; reaction energy 47.2 ± 0.8 kcal/mol  ([1,3] hydrogen shift)


Start: C=CO.O=CC1=CCC1
  O[C@@H]1C[C@H]2CCC2=CO1   activation energy 20.8 ± 0.4 kcal/mol; reaction energy -30.4 ± 0.4 kcal/mol  ([4+2] cycloaddition)
  O=CC[C@@H]1CC[C@H]1C=O   activation energy 23.0 ± 0.4 kcal/mol; reaction energy -33.9 ± 0.4 kcal/mol  (addition)
  O=CCC1(C=O)CCC1   activation energy 27.1 ± 0.4 kcal/mol; reaction energy -34.5 ± 0.4 kcal/mol  (addition)
  C=COC(O)C1=CCC1   activation energy 36.6 ± 0.4 kcal/mol; reaction energy -8.4 ± 0.4 kcal/mol  (addition)
  C[C@@H](O)[C@@]1(C=O)C=CC1   activation energy 37.1 ± 0.4 kcal/mol; reaction energy -22.1 ± 0.4 kcal/mol  (addition)


Start: [N-]=[N+]=Cc1ccccn1
  c1ccn2nncc2c1   activation energy 12.4 ± 0.6 kcal/mol; reaction energy -9.7 ± 0.6 kcal/mol  (ring closure (ring of 5))


Start: C=[N+]=[N-].Clc1ccc(C2=CCC2)cc1
  Clc1ccc([C@@]23CC[C@@H]2CN=N3)cc1   activation energy 13.9 ± 1.0 kcal/mol; reaction energy -39.0 ± 1.0 kcal/mol  ([3+2] cycloaddition)
  Clc1ccc([C@@]23CC[C@@H]2N=NC3)cc1   activation energy 16.3 ± 1.0 kcal/mol; reaction energy -37.6 ± 1.0 kcal/mol  ([3+2] cycloaddition)
  ClC1=CC=C(C2=CCC2)[C@@H]2N=NC[C@H]12   activation energy 23.1 ± 1.0 kcal/mol; reaction energy -7.8 ± 1.0 kcal/mol  ([3+2] cycloaddition)
  ClC1=CC=C(C2=CCC2)[C@@H]2CN=N[C@H]12   activation energy 24.7 ± 1.0 kcal/mol; reaction energy -6.8 ± 1.0 kcal/mol  ([3+2] cycloaddition)
  C=NN1[C@@H]2CC[C@@]21c1ccc(Cl)cc1   activation energy 26.4 ± 1.0 kcal/mol; reaction energy -5.5 ± 1.0 kcal/mol  ([2+1] cycloaddition)
  ClC1=C[C@@H]2N=NC[C@]2(C2=CCC2)C=C1   activation energy 28.7 ± 1.0 kcal/mol; reaction energy -0.5 ± 1.0 kcal/mol  ([3+2] cycloaddition)


Start: CS(=O)c1cccnc1
  [CH2-][S+](O)c1cccnc1   activation energy 51.7 ± 0.6 kcal/mol; reaction energy 28.9 ± 0.6 kcal/mol  ([1,3] hydrogen shift)
  C[S+]1OC2C=C[C-]1C=N2   activation energy 77.8 ± 0.6 kcal/mol; reaction energy 70.2 ± 0.7 kcal/mol  (ring closure (ring of 6))
  C=S(=O)=C1C=CC=NC1   activation energy 81.3 ± 0.7 kcal/mol; reaction energy 69.4 ± 0.6 kcal/mol  ([1,4] hydrogen shift)
  O=S1CC12C=CC=NC2   activation energy 83.5 ± 2.1 kcal/mol; reaction energy 27.0 ± 0.6 kcal/mol